Calculated reaction energies (gas phase, electronic energies; relative to separate molecules; ±0.04 eV)

{
  "reactant": "C=P(C)(C)C.COCCC(=O)O",
  "reactions_ev": [
    {
      "product": "COCCC(=O)OP(C)(C)(C)C",
      "reaction_energy": -1.23,
      "type": "addition"
    },
    {
      "product": "COC/C=C(/O)OP(C)(C)(C)C",
      "reaction_energy": 0.05,
      "type": "addition"
    },
    {
      "product": "COP(C)(C)(C)CCCC(=O)O",
      "reaction_energy": -1.21
    },
    {
      "product": "COCC(C[PH](C)(C)C)C(=O)O",
      "reaction_energy": 0.18,
      "type": "addition"
    }
  ]
}